Computed barriers for different R in [R]C1CO1 with borohydride (electronic energies, gas phase; relative to the pair in contact; products in contact; lowest routes found)

R = tert-butyl: CC(C)(C)C1CO1.[BH4-] → B.CC(C)(C)CC[O-]

| R | barrier (kJ/mol) | reaction energy (kJ/mol) |
|---|---|---|
| dimethylamino | 73 ± 2 | 48 ± 2 |
| H | 79 ± 1 | 18 ± 1 |
| cyano | 87 ± 2 | 11 ± 2 |
| vinyl | 88 ± 2 | 31 ± 2 |
| chloromethyl | 88 ± 2 | 16 ± 2 |
| ethynyl | 93 ± 2 | 25 ± 2 |
| 4-(trifluoromethyl)phenyl | 96 ± 4 | 27 ± 4 |
| 4-fluorophenyl | 98 ± 3 | 31 ± 3 |
| 4-aminophenyl | 98 ± 3 | 35 ± 3 |
| 2-thienyl | 100 ± 3 | 31 ± 3 |
| isopropyl | 102 ± 2 | 41 ± 2 |
| methylthio | 104 ± 2 | 42 ± 2 |
| trifluoromethyl | 105 ± 2 | 29 ± 2 |
| tert-butyl | 108 ± 3 | 44 ± 2 |